Lowest calculated barriers found (electronic energies, gas phase; relative to separate molecules; ±0.9 kcal/mol)

**C1=CCC=C1.N#Cc1ccccn1**
- N#CC1=N[C@H]2C=C[C@@H]1[C@@H]1C=CC[C@@H]12: ΔE -4.1 kcal/mol, barrier 25.6 kcal/mol  ([4+2] cycloaddition)
- N#CC1=C[C@H]2[C@@H](C=N1)[C@@H]1C=C[C@H]2C1: ΔE 1.7 kcal/mol, barrier 28.7 kcal/mol  ([4+2] cycloaddition)
- N#C[C@]12N=CC=C[C@H]1[C@H]1C=C[C@@H]2C1: ΔE 2.0 kcal/mol, barrier 28.8 kcal/mol  ([4+2] cycloaddition)
- N#CC1(C2C=CC=C2)CC=CC=N1: ΔE 8.1 kcal/mol, barrier 46.9 kcal/mol  (addition)
- C1=N[C@H]2C=CC[C@H]2[C@@H]2C=CC=NC=12: ΔE 41.1 kcal/mol, barrier 49.7 kcal/mol  ([4+2] cycloaddition)
- C1=N[C@H]2CC=C[C@H]2[C@@H]2C=CC=NC=12: ΔE 41.6 kcal/mol, barrier 54.1 kcal/mol  ([4+2] cycloaddition)